Computed barriers and reaction energies (electronic energies, gas phase; relative to the pair in contact; products in contact; closed-shell steps only; ±0.5 kcal/mol)

reactant: [CH:1]#[CH:2].[O+](=[CH2:3])[CH3:4]
product: [O+]([CH2:3][CH:1]=[CH2:2])=[CH2:4]
bonds: broken C4–H5; formed C1–C3, C2–H5
reaction energy: -35 kcal/mol
barrier: 9 kcal/mol

reactant: C[O+:4]=[CH2:3].[CH:1]#[CH:2]
product: C[O+:4]1[CH:1]=[CH:2][CH2:3]1
bonds: formed C1–O4, C2–C3
reaction energy: -20 kcal/mol
barrier: 18 kcal/mol

reactant: C[O+]=[CH2:3].[CH:1]#[CH:2]
product: C/[O+]=[CH:3]\[CH:1]=[CH2:2]
bonds: broken C3–H4; formed C1–C3, C2–H4
reaction energy: -51 kcal/mol
barrier: 20 kcal/mol

---

reactant: C#[C:1]OC(F)(F)F.CC(=O)[O-:2]
product: [CH-]=[C:1](OC(F)(F)F)[O:2]C(C)=O
bonds: formed C1–O2
reaction energy: -6 kcal/mol
barrier: 6 kcal/mol

reactant: CC(=O)[O-:2].FC(F)(F)OC#[CH:1]
product: CC(=O)[O:2]/[CH:1]=[C-]\OC(F)(F)F
bonds: formed C1–O2
reaction energy: -13 kcal/mol
barrier: 6 kcal/mol

reactant: C#[C:1]O[C:2](F)(F)[F:3].CC(=O)[O-:4]
product: [CH-]=[C:1](O[C:2](F)(F)[O:4]C(C)=O)[F:3]
bonds: broken C2–F3; formed C1–F3, C2–O4
reaction energy: 3 kcal/mol
barrier: 44 kcal/mol

---

reactant: C#[C:1][CH2:2]C(C)=O.[Br-:3]
product: C#[C-:1].CC(=O)[CH2:2][Br:3]
bonds: broken C1–C2; formed C2–Br3
reaction energy: 62 kcal/mol
barrier: 63 kcal/mol